Calculated reactions, lowest barriers found (gas phase, electronic energies; reactants and products apart; closed-shell steps only; machine-learned potential)

Reactions of CNC1(C)OCCCN1O
  C/N=C(\C)N(O)CCCO   barrier 49.1 ± 0.7 kcal/mol, energy change +4.5 ± 0.7 kcal/mol
  CNC1(C)N=CCCO1.O   barrier 65.6 ± 0.7 kcal/mol, energy change -23.6 ± 0.7 kcal/mol  (loss of water)
  CNC1(C)OCCN1CO   barrier 87.2 ± 0.7 kcal/mol, energy change -27.6 ± 0.7 kcal/mol
  CNC(C)OCCCN=O   barrier 95.5 ± 0.8 kcal/mol, energy change +24.6 ± 0.7 kcal/mol

Reactions of CC1=C(N)C=C(O)C1
  CC1C=C(O)C=C1N   barrier 37.0 ± 0.6 kcal/mol, energy change -0.1 ± 0.6 kcal/mol  ([1,5] hydrogen shift)
  C=C1CC(O)C=C1N   barrier 71.0 ± 0.6 kcal/mol, energy change +1.5 ± 0.6 kcal/mol  ([1,5] hydrogen shift)
  CC1CC(=O)C=C1N   barrier 81.2 ± 0.6 kcal/mol, energy change -19.3 ± 0.6 kcal/mol  ([1,5] hydrogen shift)
  CC(C)=C(N)C=C=O   barrier 84.1 ± 0.6 kcal/mol, energy change +11.0 ± 0.6 kcal/mol
  C[C@@]12C[C@]1(O)CC2=N   barrier 87.3 ± 0.6 kcal/mol, energy change +30.1 ± 0.6 kcal/mol

Reactions of CCOC1CN1.NSC1CN1
  CCO[C@@H](N)CNS[C@H]1CN1   barrier 60.0 ± 0.8 kcal/mol, energy change -33.8 ± 0.8 kcal/mol

Reactions of OC1C=C(Br)CCC1
  BrC1=CCCC=C1.O   barrier 65.2 ± 0.6 kcal/mol, energy change +12.3 ± 0.6 kcal/mol  (loss of water)
  BrC1=CC=CCC1.O   barrier 68.6 ± 0.6 kcal/mol, energy change +11.2 ± 0.6 kcal/mol  (loss of water)
  OC1(Br)C=CCCC1   barrier 70.6 ± 0.6 kcal/mol, energy change -4.1 ± 0.6 kcal/mol  ([1,3] shift of a group)
  Br[C@@H]1CCC[C@H]2O[C@@H]12   barrier 74.8 ± 0.6 kcal/mol, energy change +10.1 ± 0.6 kcal/mol
  Br.OC1C=C=CCC1   barrier 84.7 ± 2.1 kcal/mol, energy change +61.4 ± 0.6 kcal/mol  (loss of hydrogen bromide)
  C=C(Br)CCCC=O   barrier 89.2 ± 0.6 kcal/mol, energy change +12.1 ± 0.6 kcal/mol
  CCC/C(Br)=C\C=O   barrier 92.6 ± 0.6 kcal/mol, energy change +9.7 ± 0.6 kcal/mol